Loss of propene: 10 computed examples (gas phase, no zero-point energy; closed-shell steps only; from a machine-learned potential, ±0.6 kcal/mol)

(barrier; kcal/mol)
C=CC(N=C=O)C(C)C → C/C=C/N=C=O.C=CC: 59.5
CCCO/N=C\C=O → C=CC.O=C/C=N\O: 68.1
C=CCC1(S)CC1 → C=CC.S=C1CC1: 48.9
C#C/C(=N\C)C(C)C → C=C=C=NC.C=CC: 61.6
C=CC(Cl)(C=O)CCC → C/C=C(/Cl)C=O.C=CC: 56.7
C=CCC(CC)N=N → C/C=C/N=N.C=CC: 61.1
CCCN=C=CN → C=CC.N#CCN: 37.3
C=CCC1(S)CC1 → C=CC.SC1=CC1: 71.5
CN/C=C/OC(C)C → C=CC.CNCC=O: 48.2
C=CC(Cl)(C=O)CCC → C=C/C(Cl)=C\O.C=CC: 57.5